Computed reactions and their energies (gas phase, no zero-point energy; products apart; ±0.8 kcal/mol)

# CNN/C=C(\C=O)OC1NO1
  CN/N=C/C(=C\O)OC1NO1   energy change 0 kcal/mol  ([1,5] hydrogen shift)
  CNNC(OC=N)C(=O)C=O   energy change -49 kcal/mol
  CNN/C=C(\C=O)OC(N)=O   energy change -79 kcal/mol
  C=N.N=C[C@H](C=O)O[C@@H]1NO1   energy change +7 kcal/mol